Isomers, calculated energies in kcal/mol (electronic energies, gas phase; best shapes found; from a machine-learned potential)

CO[C@@H]1CC(=O)[C@@H]2N=C21 < COC1=C=NC=C(O)C1 < C=C(O)/C=N\C#COC < COC1=CC(O)C=N[C]1 < COC1(O)C=NC#CC1
0.0, 8.9 ± 0.6, 10.1 ± 0.7, 19.4 ± 0.7, 31.4 ± 0.7

CC(=O)C1=NSC(O)O1 < CC(=O)/C(=N/S)OC=O < C=C1OC(O)O/C1=N\S < CC(=O)[C@@]1(N=S)O[C@@H]1O
0.0, 4.2 ± 0.7, 12.7 ± 0.7, 48.0 ± 2.1

C=CC(C#N)OC(C)C < CC(C)OC1(C#N)CC1 < C=CC1(OC(C)C)C=N1
0.0, 3.4 ± 0.6, 33.5 ± 0.6

C[C@@H]1CCO[C@@]1(O)Cl < C[C@@]1(O)CCO[C@@H]1Cl < C[C@@H]1[C@H](O)CO[C@@H]1Cl < CC(O)(C=O)CCCl < C=C[C@@](C)(O)[C@H](O)Cl
0.0, 4.7 ± 0.6, 7.7 ± 0.6, 8.6 ± 0.6, 16.1 ± 0.6